[R]C1CS1 with nitrone: calculated barriers for 8 substituents R (gas phase, electronic energies; relative to separate molecules; lowest routes found; machine-learned potential)

R = 2-hydroxyethyl: C=[N+](C)[O-].OCCC1CS1 → CN1CSCC(CCO)O1

R,barrier / kcal/mol,reaction energy / kcal/mol
methylsulfinyl,41.0 ± 0.7,-25.1 ± 0.7
difluoromethyl,36.3 ± 0.7,-29.4 ± 0.7
trifluoromethoxy,35.4 ± 0.9,-35.4 ± 0.8
2-furyl,30.0 ± 2.2,-29.1 ± 0.8
2-hydroxyethyl,39.1 ± 0.8,-27.5 ± 0.7
methoxy,30.1 ± 0.7,-32.2 ± 0.6
mercapto,29.1 ± 0.6,-29.6 ± 0.6
H,39.0 ± 0.6,-29.7 ± 0.5